Calculated reactions, lowest barriers found (electronic energies, gas phase; products apart; machine-learned potential)

CC(=O)NC(CC=O)CCO

| product | reaction energy (kJ/mol) | barrier (kJ/mol) |
|---|---|---|
| CC1=N[C@@H](CCO)C[C@@H](O)O1 | +45 ± 3 | 204 ± 3 |
| C=CO.CC(=O)N/C=C/CO | +150 ± 3 | 264 ± 3 |
| CC(=O)N1[C@@H](CCO)C[C@H]1O | +70 ± 3 | 274 ± 3 |
| CC(=N)O.O=CC/C=C/CO | +157 ± 3 | 287 ± 3 |
| CC(=N)O.O=CC/C=C\CO | +156 ± 3 | 298 ± 3 |
| C=C=O.NC(CC=O)CCO | +195 ± 3 | 344 ± 3 |
| CC(=O)NC(C)CCOC=O | -32 ± 3 | 365 ± 3 |
| C=O.CC(=O)NC(C)CC=O | +97 ± 3 | 420 ± 3 |
| CC(=O)/N=C/CC=O.CCO | +150 ± 3 | 434 ± 3 |


O=CCC(S)Cc1cccs1

| product | reaction energy (kJ/mol) | barrier (kJ/mol) |
|---|---|---|
| C=CO.S=CCc1cccs1 | +137 ± 3 | 182 ± 3 |
| O[C@@H]1C[C@H](S)C=C2SC=C[C@@H]21 | +31 ± 3 | 229 ± 3 |
| O=CC[C@@H]1C[C@H]2SC=C[C@@H]2S1 | +49 ± 3 | 246 ± 9 |
| O=C1C[C@@H](S)C[C@@]12CC=CS2 | -3 ± 3 | 278 ± 3 |
| Cc1cccs1.O=CCC=S | +105 ± 3 | 340 ± 9 |


C=NSC(C)([SiH2]C)C(O)=S

| product | reaction energy (kJ/mol) | barrier (kJ/mol) |
|---|---|---|
| C=N[SiH2]C.CC(=S)C(O)=S | +22 ± 3 | 100 ± 3 |
| C[SiH2]C1(C)SNCSC1=O | -70 ± 3 | 102 ± 3 |
| C=NSC(C)([SiH2]C)C(=O)S | -15 ± 3 | 117 ± 3 |
| C/N=S1/SC(O)=C(C)[SiH]1C | +19 ± 3 | 222 ± 3 |
| C=NS[SiH2]C(C)(C)C(O)=S | -50 ± 3 | 294 ± 9 |